Isomers by computed energy, kcal/mol (electronic energies, gas phase; best shapes found; ±0.5 kcal/mol)

CCC(C)CC=S  0.0
CCC(C)/C=C/S  0.2
C[C@H]1[C@H](C)C[C@@H]1S  0.9